[1,4] hydrogen shift, calculated barrier and reaction energy (gas phase, no zero-point energy; closed-shell steps only; from a machine-learned potential)

barrier, reaction energy in kcal/mol
- CS(=O)CC(C=O)C(N)=O → C[S+](O)C/C(C=O)=C(/N)[O-]: 21.0 ± 0.7, 20.6 ± 0.7
- CN1CON(C)C1=C=S → C=[N+]1CON(C)/C1=C\[S-]: 34.3 ± 0.6, 4.1 ± 0.6
- CN(C)/C=C/NO → CN(C)C/C=[NH+]\[O-]: 37.0 ± 0.5, 0.0 ± 0.5
- C=C=C(N)N=C → [CH]/N=C(\N)C=C: 41.7 ± 0.4, 10.3 ± 0.4
- C=C(C)C1=C(C)N(S)CO1 → C=C(C)C1OC[N+]([S-])=C1C: 52.3 ± 0.7, -3.9 ± 0.7
- [SiH3]/N=C1/CN=N1 → [SiH2]=N[C-]1CN=[NH+]1: 57.6 ± 2.0, 30.9 ± 2.1
- CO/C(C)=C(\C)C(=C=O)CN → C=[O+][C-](C)C(C)C(=C=O)CN: 64.9 ± 0.8, 48.3 ± 0.8
- [C-]#[N+]/C(O)=C(N)/C(F)=C\F → C#[N+]/C([O-])=C(N)/C(F)=C\F: 67.0 ± 2.1, 36.7 ± 2.1
- C#C/C(=C/SNC)CC → C#CC(C=S=NC)CC: 77.0 ± 0.6, 22.6 ± 0.6
- C=C(C=O)SC → C=[S+]/C(C)=C\[O-]: 78.8 ± 2.0, 25.7 ± 0.4